[R]CN=C=N: calculated barriers against R (electronic energies, gas phase; closed-shell steps only; lowest routes found; from a machine-learned potential)

R = propargyl: C#CCCN=C=N → C#CCCNC#N

| R | barrier (eV) | reaction energy (eV) |
|---|---|---|
| methoxymethyl | 2.21 ± 0.02 | -0.22 ± 0.02 |
| 4-fluorophenyl | 3.41 ± 0.04 | -0.16 ± 0.03 |
| 2-furyl | 3.38 ± 0.03 | -0.18 ± 0.03 |
| carboxy | 2.08 ± 0.02 | -0.16 ± 0.02 |
| trifluoromethoxy | 3.43 ± 0.03 | -0.23 ± 0.03 |
| carboxymethyl | 2.27 ± 0.03 | -0.22 ± 0.02 |
| tert-butyl | 3.42 ± 0.03 | -0.13 ± 0.02 |
| acetyl | 1.89 ± 0.02 | -0.19 ± 0.02 |
| cyano | 3.46 ± 0.02 | -0.08 ± 0.02 |
| isopropyl | 3.43 ± 0.03 | -0.17 ± 0.02 |
| fluoro | 3.46 ± 0.02 | -0.21 ± 0.02 |
| dihydroxyboryl | 3.49 ± 0.02 | 0.00 ± 0.02 |
| propargyl | 3.33 ± 0.02 | -0.19 ± 0.02 |
| H | 3.43 ± 0.01 | -0.16 ± 0.01 |
| ethyl | 3.44 ± 0.02 | -0.17 ± 0.02 |
| methyl | 3.43 ± 0.02 | -0.17 ± 0.02 |
| ethynyl | 3.42 ± 0.02 | -0.14 ± 0.02 |
| acetoxy | 3.50 ± 0.03 | -0.26 ± 0.02 |
| 4-pyridyl | 3.43 ± 0.03 | -0.15 ± 0.03 |
| hydroxymethyl | 3.51 ± 0.02 | -0.19 ± 0.02 |
| difluoromethyl | 3.40 ± 0.02 | -0.14 ± 0.02 |
| cyclobutyl | 3.41 ± 0.03 | -0.15 ± 0.02 |
| chloromethyl | 3.26 ± 0.02 | -0.18 ± 0.02 |
| fluoromethyl | 3.35 ± 0.02 | -0.16 ± 0.02 |
| formyl | 2.07 ± 0.02 | -0.16 ± 0.02 |
| 2-oxopropyl | 2.14 ± 0.02 | -0.25 ± 0.02 |
| methoxycarbonyl | 1.96 ± 0.02 | -0.17 ± 0.02 |
| cyanomethyl | 3.39 ± 0.02 | -0.14 ± 0.02 |
| bromo | 3.41 ± 0.02 | -0.17 ± 0.02 |
| chloro | 3.42 ± 0.02 | -0.17 ± 0.02 |
| 4-methylphenyl | 3.38 ± 0.04 | -0.17 ± 0.03 |
| 2-thienyl | 3.42 ± 0.03 | -0.16 ± 0.03 |
| aminomethyl | 3.44 ± 0.02 | -0.18 ± 0.02 |